Partners for C#CC[Si](C)(C)Cl: lowest computed barriers found (gas phase, electronic energies; reactants and products apart; closed-shell steps only; ±3 kJ/mol)

methylborane: CB/C=C/C[Si](C)(C)Cl, barrier -4 kJ/mol, ΔE -213 kJ/mol
formonitrile oxide: C[Si](C)(Cl)Cc1ccno1, barrier 57 kJ/mol, ΔE -338 kJ/mol
boron trifluoride: C#CC[Si](C)(C)F.FB(F)Cl, barrier 116 kJ/mol, ΔE 28 kJ/mol
methyl vinyl ether: COCCC=C=C[Si](C)(C)Cl, barrier 142 kJ/mol, ΔE -97 kJ/mol
dimethylamine: C[NH+](C)/C=[C-]/C[Si](C)(C)Cl, barrier 141 kJ/mol, ΔE 100 kJ/mol
water: C#CC.C[Si](C)(O)Cl, barrier 175 kJ/mol, ΔE -102 kJ/mol
isoprene: CC1=CCC(C[Si](C)(C)Cl)=CC1, barrier 117 kJ/mol, ΔE -243 kJ/mol
borane: BC(=C)C[Si](C)(C)Cl, barrier -25 kJ/mol, ΔE -202 kJ/mol
methanol: C=C=C.CO[Si](C)(C)Cl, barrier 147 kJ/mol, ΔE -102 kJ/mol
cyclopentadiene: C[Si](C)(Cl)CC1=C[C@H]2C=C[C@@H]1C2, barrier 101 kJ/mol, ΔE -134 kJ/mol
trimethylamine: C#CC.CN(C)C[Si](C)(C)Cl, barrier 336 kJ/mol, ΔE 16 kJ/mol
dimethylborane: C.CBC#CC[Si](C)(C)Cl, barrier 115 kJ/mol, ΔE -64 kJ/mol
phenol: C=C(C[Si](C)(C)Cl)C1C=CC=CC1=O, barrier 147 kJ/mol, ΔE -67 kJ/mol
phosphaethene: CPC=C=C[Si](C)(C)Cl, barrier 57 kJ/mol, ΔE -142 kJ/mol